Computed reactions, easiest found (gas phase, no zero-point energy; reactants and products apart; closed-shell steps only)

C[C@H]1CP(CO)[C@H](C)S1
→ C=O.C[C@H]1CP[C@H](C)S1: Ea = 54.0 ± 0.6 kcal/mol   reaction energy 20.4 ± 0.6 kcal/mol  (loss of formaldehyde)
→ C=P1(O)CC(C)SC1C: Ea = 68.5 ± 2.1 kcal/mol   reaction energy -2.5 ± 0.6 kcal/mol  ([1,2] shift of a group)
→ C=CP(CO)CC(C)S: Ea = 70.8 ± 2.1 kcal/mol   reaction energy 23.0 ± 0.6 kcal/mol
→ C=CCP(CO)C(C)S: Ea = 72.6 ± 2.1 kcal/mol   reaction energy 20.9 ± 0.6 kcal/mol

C=CC1=NNO1.CC(N)C1CC1
→ C=C.CC(NC1=NNO1)C1CC1: Ea = 90.8 ± 0.8 kcal/mol   reaction energy 2.6 ± 0.8 kcal/mol

CN1NC2(N)C(=O)CC=C=C12
→ CN=C=C=CCC(=O)C(=N)N: Ea = 39.8 ± 2.2 kcal/mol   reaction energy -47.5 ± 0.8 kcal/mol
→ CN1C#CCCC(=O)C(=N)N1: Ea = 44.4 ± 0.8 kcal/mol   reaction energy -16.9 ± 0.8 kcal/mol
→ C=NNC1(N)C#CCCC1=O: Ea = 56.5 ± 0.8 kcal/mol   reaction energy -4.2 ± 0.8 kcal/mol

C=CCC([O-])(C=C)C=C
→ [CH-]=CC(O)(C=C)CC=C: Ea = 21.2 ± 0.4 kcal/mol   reaction energy 19.9 ± 0.4 kcal/mol  ([1,4] hydrogen shift)
→ C=[C-]CC(O)(C=C)C=C: Ea = 23.8 ± 0.4 kcal/mol   reaction energy 22.7 ± 0.4 kcal/mol  ([1,4] hydrogen shift)
→ C=CC1(C=C)C[CH-]CO1: Ea = 27.2 ± 0.4 kcal/mol   reaction energy 26.2 ± 0.4 kcal/mol  (ring closure (ring of 5))
→ C=CC(O)(C=C)/C=C/[CH2-]: Ea = 32.9 ± 0.4 kcal/mol   reaction energy 10.0 ± 0.4 kcal/mol  ([1,3] hydrogen shift)
→ C=[C-]C(O)(C=C)CC=C: Ea = 38.5 ± 0.4 kcal/mol   reaction energy 22.6 ± 0.4 kcal/mol  ([1,3] hydrogen shift)